Calculated reaction energies (gas phase, electronic energies; products apart; closed-shell steps only)

CC#CCC(=O)OC(C)=O
- CC#CC=C=O.CC(=O)O: ΔE = +99 ± 2 kJ/mol  (loss of acetic acid)
- C=C=O.CC#CCC(=O)O: ΔE = +112 ± 2 kJ/mol  (loss of ketene)
- CC1=C=CC(=O)OC(C)O1: ΔE = +94 ± 2 kJ/mol
- CC#C/C=C(/O)OC(C)=O: ΔE = +55 ± 2 kJ/mol  ([1,3] hydrogen shift)
- CC(=O)Oc1ccc(C)o1: ΔE = -77 ± 2 kJ/mol
- C=C(O)OC(=O)CC#CC: ΔE = +84 ± 2 kJ/mol  ([1,3] hydrogen shift)
- CC(=O)OC1C=C=C(C)O1: ΔE = +194 ± 2 kJ/mol

---

COCCC(=O)OC(=O)COC(F)(F)F
- O=C(COC(F)(F)F)OC1CCOCO1: ΔE = +3 ± 4 kJ/mol

---

C[C@@H](O)[C@@H]1NC(=O)OC1=N
- C[C@H]1O[C@@]2(N)OC(=O)N[C@@H]12: ΔE = +43 ± 3 kJ/mol
- C[C@@H](O)[C@@H]1N=C(O)OC1=N: ΔE = +65 ± 3 kJ/mol  ([1,3] hydrogen shift)
- C[C@@H](O)[C@H](N=C=O)C(=N)O: ΔE = +57 ± 3 kJ/mol
- C[C@@H](O)[C@@H](C#N)NC(=O)O: ΔE = +11 ± 3 kJ/mol
- C[C@@H](O)[C@H](N=C=O)C(N)=O: ΔE = -7 ± 3 kJ/mol
- C.N=C1OC(=O)NC1C=O: ΔE = +70 ± 3 kJ/mol  (loss of methane)

---

COCC(=O)OC(=O)CC1CO1
- COC=C=O.O=C(O)CC1CO1: ΔE = +144 ± 2 kJ/mol
- COCC(=O)OC(=O)CC(C)=O: ΔE = -114 ± 2 kJ/mol
- C=C(O)OC(=O)CC1CO1.C=O: ΔE = +98 ± 2 kJ/mol  (loss of formaldehyde)
- CO/C=C(/O)OC(=O)CC1CO1: ΔE = +71 ± 2 kJ/mol  ([1,3] hydrogen shift)

---

C#CCCC(=O)OC(=O)CCC=C
- C#CCC=C=O.C=CCCC(=O)O: ΔE = +113 ± 2 kJ/mol
- C#CC/C=C(/O)OC(=O)CCC=C: ΔE = +71 ± 2 kJ/mol  ([1,3] hydrogen shift)
- C#CCCC(=O)OC=O.C=CC=C: ΔE = +113 ± 2 kJ/mol  (loss of butadiene)

---

C#C/C(=C\F)C1(Cl)CC1
- C#C/C(CF)=C(\Cl)C=C: ΔE = -40 ± 3 kJ/mol
- C#C/C(=C\F)C1=CC1.Cl: ΔE = +157 ± 3 kJ/mol  (loss of hydrogen chloride)
- C=C1/C(=C\F)[C@@]2(Cl)C[C@@H]12: ΔE = -26 ± 3 kJ/mol